Isomers, calculated energies in kJ/mol (gas phase, electronic energies; best shapes found)

isomer,energy
C=C/C=C/C(F)F,0
C/C=C/C=C(F)F,10 ± 2
C/C=C\C=C(F)F,14 ± 2
FC(F)C1C=CC1,40 ± 2
F/C=C\C=C/CF,40 ± 2
F/C=C/C=C\CF,42 ± 2
C=CC(F)/C=C/F,51 ± 2
C=CC1[C@@H](F)[C@@H]1F,99 ± 2

---

isomer,energy
C=C1CCC(=C)N1CC,0
C=C1C(C)C[C]N1CC,139 ± 3
C#CN(CC)C(=C)CC,174 ± 3

---

isomer,energy
C=C/C(N)=C(/S)CO,0
CC(=S)/C(N)=C\CO,5 ± 2
C=C(S)/C(N)=C\CO,17 ± 2
C=C1SC1(N)CCO,23 ± 2

---

isomer,energy
C=CCOC(=O)Cc1ccc(F)cc1,0
CC1CO/C(=C\c2ccc(F)cc2)O1,30 ± 4
C=CCO[C@@H]1C=C2C=CC(F)=C[C@@H]2O1,213 ± 4

---

isomer,energy
C=C1CCCC1=C,0
C=CC(=C)C(=C)C,59 ± 1
C=CC1=C(C)CC1,74 ± 1
C=C(C)C1=CCC1,80 ± 1

---

isomer,energy
F[C@@H]1CC[C@H]2N=CN[C@H]2O1,0
CCC1(F)OC=C1/N=C\N,164 ± 3
CCC(F)OC=C=NC=N,225 ± 3
CCC(F)OC#C/N=C\N,246 ± 3

---

isomer,energy
C=CC(CC#N)OC(=O)CCl,0
N=C1CC=C(OC(=O)CCl)C1,0
N#CC/C=C/COC(=O)CCl,4 ± 3
O=C(CCl)OC1=CCN=CC1,13 ± 3
C[C@@H]1[C@@H](C#N)[C@@H]1OC(=O)CCl,27 ± 3
C=CC(CC#N)O/C(O)=C\Cl,112 ± 3
C=C[C@@H]1C=C=N[C@](O)(CCl)O1,260 ± 3

---

isomer,energy
C=NCC#CC(=C)C,0
CC(C)=C=C1C=NC1,3 ± 2
C=NC=C=C=C(C)C,12 ± 2
CC1(C)C#CC=NC1,65 ± 2

---

isomer,energy
C=C1CCOB1O,0
C=CC(=C)B(O)O,11 ± 2
OB(O)C1=CCC1,51 ± 2
C=C=CCB(O)O,63 ± 2
C=CC1(C)OB1O,141 ± 2

---

isomer,energy
C=C1C=CCC1,0
C=CC(=C)C=C,77 ± 1
C=CC1=CCC1,102 ± 1
C=C1C=CC1C,113 ± 1